Addition: 6 computed examples (electronic energies, gas phase; relative to separate molecules; closed-shell steps only; from a machine-learned potential)

barrier, reaction energy in kcal/mol
FC1=C(Cl)OC1.N=C(O)CCl | O=C(CCl)N[C@]1(Cl)OC[C@H]1F | 34 ± 1 | -49 ± 1
CC1C=C(F)C1.O=CSN=C=S | CC1=C[C@](F)([C@@H](O)SN=C=S)C1 | 35 ± 1 | -16 ± 1
CN(O)C(=O)O.OC1(F)CNN1 | C[NH+](O)C([O-])(O)N1CC(O)(F)N1 | 24 ± 1 | 6 ± 1
FC1=CPC1.NC=C=CC=O | N/C=C(\CC=O)C1(F)C=PC1 | 23 ± 1 | -41 ± 1
C=C(Cl)C(=O)Cl.C=C[BH-]1[SH+]C1P | C=C(C/C(Cl)=C(\O)Cl)[BH-]1[SH+]C1P | 41 ± 1 | -7 ± 1
C1CCSNC1.C=C(Br)C#N | N=C=C(Br)CC1CCSNC1 | 82 ± 2 | 0 ± 1